Easiest reactions found, calculated (gas phase, no zero-point energy; reactants and products apart; closed-shell steps only)

reaction, barrier, reaction energy (kcal/mol)
C=C(C#CNC)NC >> CN=C=C=C(C)NC  54.2 ± 0.6  -7.6 ± 0.6
N=CNCPS.O/C(F)=C/F >> N[C@@H](NCPS)[C@@H](F)C(=O)F  -0.7 ± 0.8  -38.5 ± 0.8
C[C@H]([C@H](F)NS)[C@@H](N)NCN >> C[C@H](/C=N/S)[C@@H](N)NCN.F  53.4 ± 0.8  14.0 ± 0.8
C[C@H]([C@H](F)NS)[C@@H](N)NCN >> C=N[C@H](N)[C@H](C)[C@H](F)NS.N  59.5 ± 0.8  14.6 ± 0.8
C[C@H]([C@H](F)NS)[C@@H](N)NCN >> C[C@@H](C=N)[C@H](F)NS.NCN  65.7 ± 0.8  15.9 ± 0.8
CC[C@@]1(O)N[C@H]2ON21 >> CC/C(O)=[N+](\[O-])C=N  35.1 ± 0.6  -16.2 ± 0.6
CC[C@@]1(O)N[C@H]2ON21 >> CCC(=O)N1OC1N  37.4 ± 0.6  -18.3 ± 0.6
CC[C@@]1(O)N[C@H]2ON21 >> CCC1(O)N=CN1O  63.4 ± 0.6  -7.3 ± 0.6
C#CC1(CC)COC1=C >> C#CC(=C)CC.C=C=O  61.7 ± 0.4  4.1 ± 0.4
C#CC1(CC)COC1=C >> C#COCC(=C=C)CC  69.7 ± 0.4  22.5 ± 0.4
C#CC1(CC)COC1=C >> C#CC(=C=C)CC.C=O  76.8 ± 0.4  25.4 ± 0.4
C#CC1(CC)COC1=C >> C#CC(C#C)(CC)CO  87.6 ± 0.4  10.2 ± 0.4
CC(C)NC=C=O >> CC(C)=[NH+]/C=C/[O-]  31.4 ± 0.5  2.8 ± 0.5
CC(C)NC=C=O >> C/C=[NH+]/C=C(\C)[O-]  55.2 ± 0.5  5.6 ± 0.5
CC(C)NC=C=O >> C#CO.CC(C)=N  62.4 ± 0.5  35.6 ± 0.5
CC(C)NC=C=O >> CC(C)N1CC1=O  71.2 ± 0.5  3.3 ± 0.5
CC(C)NC=C=O >> CC1CC(O)=CN1  72.1 ± 0.5  -13.1 ± 0.5
CCCC(S)C(F)(F)CC >> CCC/C(S)=C(/F)CC.F  65.4 ± 0.7  19.3 ± 0.7
CCCC(S)C(F)(F)CC >> C/C=C(\F)C(S)CCC.F  71.0 ± 0.7  20.3 ± 0.7
CCCC(S)C(F)(F)CC >> CC/C=C/C(F)(F)CC.S  71.0 ± 0.8  19.7 ± 0.7
CCCC(S)C(F)(F)CC >> CCCC(=S)C(F)(F)CC.[H][H]  86.3 ± 0.7  34.5 ± 0.7
CCCC(S)C(F)(F)CC >> CCC[CH-][SH+]C(F)(F)CC  89.4 ± 2.1  63.5 ± 0.7
CCCC(S)C(F)(F)CC >> CCC(CS)C(F)(F)CC  94.8 ± 0.7  0.2 ± 0.7
CC1(C)CN=CC(C)(CBr)N1 >> C=C(/C=N\CC(C)(C)N)CBr  71.1 ± 0.8  16.0 ± 0.8
CC1(C)CN=CC(C)(CBr)N1 >> C.CC1(C)C=NC=C(CBr)N1  73.3 ± 0.8  10.0 ± 0.8
CC1(C)CN=CC(C)(CBr)N1 >> CBr.CC1=NC(C)(C)CN=C1  98.0 ± 0.8  13.4 ± 0.8
CC1(C)CN=CC(C)(CBr)N1 >> C.CC1(C)CN=CC(CBr)=N1  103.0 ± 0.8  11.3 ± 0.8
CC1(C)CN=CC(C)(CBr)N1 >> C/N=C\C(C)(CBr)N=C(C)C  106.6 ± 0.8  18.8 ± 0.8
C=C1CC=NC1.F/C(Br)=C1\NO1 >> C=C1C=N[C@@H]([C@@](F)(Br)[C@H]2NO2)C1  36.9 ± 0.8  -49.8 ± 0.8
CC/C(O)=C(\CC)N(C)O >> CC/C([O-])=C(\CC)[NH+](C)O  16.0 ± 0.7  15.0 ± 0.7
CC/C(O)=C(\CC)N(C)O >> CCC(=O)/C(CC)=N/C.O  22.3 ± 0.7  -33.6 ± 0.7
CC/C(O)=C(\CC)N(C)O >> C=N/C(CC)=C(\O)CC.O  55.4 ± 2.1  -26.6 ± 0.7
CC/C(O)=C(\CC)N(C)O >> C.CCC(=O)/C(CC)=N/O  58.2 ± 2.1  -9.4 ± 0.7
CCSC(CC)CPO >> CCSC(C)CC.O=P  74.4 ± 0.6  26.6 ± 0.6
CCSC(CC)CPO >> CCC(C)[S+](CC)P[O-]  75.2 ± 0.6  8.7 ± 0.6
CCSC(CC)CPO >> CC.C[C@@H]1S[C@H]1CPO  88.5 ± 2.1  16.1 ± 0.6
C=C1CC=CP1.COC=C=C=O >> C=C1C[C@@H]([C@@H](C=C=O)OC)C=P1  18.9 ± 0.8  -31.1 ± 0.8
C=C1CC=CP1.COC=C=C=O >> C=C1C=CC(C(=O)/C=C\OC)P1  37.3 ± 0.8  -38.3 ± 0.8
C=C1CC=CP1.COC=C=C=O >> C=C1C=CC(C(O)=C=COC)P1  39.5 ± 0.8  -13.0 ± 0.8
C=C1CC=CP1.COC=C=C=O >> COC=C=COCc1ccc[pH]1  54.0 ± 0.9  -0.8 ± 0.8